Lowest calculated barriers found (electronic energies, gas phase; relative to separate molecules; products apart, ions in contact; closed-shell steps only)

Start: C=CN(C)C.O=CO
  CC=[N+](C)C.O=C[O-]   barrier 8.6 ± 0.6 kcal/mol, ΔE = 7.8 ± 0.6 kcal/mol
  CC(OC=O)N(C)C   barrier 8.7 ± 0.6 kcal/mol, ΔE = -17.2 ± 0.6 kcal/mol
  CN(C)[C@@H]1C[C@H](O)O1   barrier 31.4 ± 0.6 kcal/mol, ΔE = 4.8 ± 0.6 kcal/mol
  CN(C)C(O)CC=O   barrier 33.6 ± 0.6 kcal/mol, ΔE = -3.9 ± 0.6 kcal/mol
  CC(O[C]O)N(C)C   barrier 43.3 ± 0.6 kcal/mol, ΔE = 24.3 ± 0.6 kcal/mol
  CN(C)CCOC=O   barrier 46.8 ± 0.6 kcal/mol, ΔE = -10.0 ± 0.6 kcal/mol
  CN(C)/C=C/C(O)O   barrier 56.3 ± 0.6 kcal/mol, ΔE = -2.0 ± 0.6 kcal/mol
  CN(C)C(C=O)CO   barrier 66.5 ± 0.6 kcal/mol, ΔE = 3.7 ± 0.6 kcal/mol
  C=C(C(O)O)N(C)C   barrier 77.6 ± 0.6 kcal/mol, ΔE = 0.1 ± 0.6 kcal/mol


Start: CC#C/C=C/N(C)C.NO
  CC#CCC(NO)N(C)C   barrier 47.8 ± 0.8 kcal/mol, ΔE = -15.3 ± 0.7 kcal/mol


Start: N#CC=C=O.Oc1ccccc1
  N#C/C=C(\O)C1C=CC=CC1=O   barrier 15.8 ± 0.8 kcal/mol, ΔE = -4.8 ± 0.8 kcal/mol
  N#CCC(=O)C1C=CC=CC1=O   barrier 22.2 ± 0.9 kcal/mol, ΔE = -7.8 ± 0.8 kcal/mol
  N#CCC(=O)Oc1ccccc1   barrier 37.4 ± 0.8 kcal/mol, ΔE = -31.4 ± 0.8 kcal/mol
  N#C[C@@H]1C(=O)[C@H]2C=C[C@]1(O)C=C2   barrier 38.2 ± 0.9 kcal/mol, ΔE = -0.9 ± 0.8 kcal/mol
  N=C=CC(=O)c1ccccc1O   barrier 46.0 ± 0.9 kcal/mol, ΔE = -17.0 ± 0.8 kcal/mol


Start: C=CC(=C)C.CN(C)/C=C/N
  C=CC(C)(C)C(C=N)N(C)C   barrier 31.1 ± 0.8 kcal/mol, ΔE = -17.3 ± 0.8 kcal/mol


Start: C[SiH2]C1=C[C@@](C)(O)[C@@H](O)C=C1
  C[SiH2]C1=CC=C(O)C(C)(O)C1   barrier 38.9 ± 0.8 kcal/mol, ΔE = -4.5 ± 0.8 kcal/mol
  C[SiH2]C1=C[C@H](O)[C@H](O)C(C)=C1   barrier 53.4 ± 0.8 kcal/mol, ΔE = 0.7 ± 0.8 kcal/mol
  C[SiH2]C1=C[C@@H]2O[C@@H]2[C@](C)(O)C1   barrier 56.4 ± 0.8 kcal/mol, ΔE = 12.3 ± 0.8 kcal/mol
  C[SiH2]C1=C[C@@H](C)[C@H](O)C(O)=C1   barrier 58.4 ± 0.8 kcal/mol, ΔE = -2.2 ± 0.8 kcal/mol
  C[SiH2][C@H]1C=C[C@H](O)[C@]2(C)O[C@H]12   barrier 70.2 ± 0.8 kcal/mol, ΔE = 10.8 ± 0.8 kcal/mol


Start: CC(C)C=C=O
  C[C@@H]1C[C@@H]1C=O   barrier 64.1 ± 0.2 kcal/mol, ΔE = 5.2 ± 0.2 kcal/mol
  C[C@@H]1C[C@H]1C=O   barrier 66.4 ± 2.0 kcal/mol, ΔE = 4.1 ± 0.2 kcal/mol
  CC(C)=CC=O   barrier 68.8 ± 0.2 kcal/mol, ΔE = -4.2 ± 0.2 kcal/mol
  C#CO.C=CC   barrier 72.9 ± 0.2 kcal/mol, ΔE = 57.1 ± 0.2 kcal/mol
  C/C=C/C(C)=O   barrier 80.2 ± 0.3 kcal/mol, ΔE = -8.1 ± 0.2 kcal/mol
  CC1C=C(O)C1   barrier 87.1 ± 0.3 kcal/mol, ΔE = 12.9 ± 0.2 kcal/mol
  C=C=O.C=CC   barrier 88.7 ± 0.3 kcal/mol, ΔE = 23.5 ± 0.2 kcal/mol
  CC(C)C#CO   barrier 90.9 ± 0.3 kcal/mol, ΔE = 30.1 ± 0.3 kcal/mol
  CC1(C)C=C1O   barrier 98.4 ± 0.3 kcal/mol, ΔE = 40.2 ± 0.2 kcal/mol


Start: C=C=COCOC(C)CCO
  C#CC.CC(CCO)OC=O   barrier 48.1 ± 0.4 kcal/mol, ΔE = -15.4 ± 0.4 kcal/mol
  C=C(C=O)COC(C)CCO   barrier 62.9 ± 0.5 kcal/mol, ΔE = -32.4 ± 0.5 kcal/mol
  C=C(C=O)C(C)CCO.C=O   barrier 80.1 ± 0.4 kcal/mol, ΔE = -17.7 ± 0.4 kcal/mol
  C=C=C.CC(CCO)OC=O   barrier 100.0 ± 0.5 kcal/mol, ΔE = -14.0 ± 0.5 kcal/mol
  C=C=COCOC(C)C.C=O   barrier 100.8 ± 0.5 kcal/mol, ΔE = 18.3 ± 0.4 kcal/mol


Start: CC(=O)C=C=O.O=CO
  C/C(O)=C/C(=O)C(=O)O   barrier 36.4 ± 0.4 kcal/mol, ΔE = -24.2 ± 0.4 kcal/mol
  C/C(=C/C=O)OC(=O)O   barrier 36.6 ± 0.4 kcal/mol, ΔE = -12.8 ± 0.4 kcal/mol
  CC(=O)C(C=O)C(=O)O   barrier 65.2 ± 0.4 kcal/mol, ΔE = -16.9 ± 0.4 kcal/mol